Hydrogen transfer between molecules: 6 computed examples (gas phase, electronic energies; relative to separate molecules; products in contact; ±1 kcal/mol)

(reaction energy, barrier; kcal/mol)
C=CN(C)C.CC(=O)CCS(=O)(=O)Cl>>CC(=O)CC=S(=O)([O-])Cl.CC=[N+](C)C  +16  27
C=CN(C)C.O=S(=O)(Cl)Cc1ccc(Cl)cc1>>CC=[N+](C)C.O=S([O-])(Cl)=Cc1ccc(Cl)cc1  +13  23
C=CCS(=O)(=O)Cl.C=CN(C)C>>C=CC=S(=O)([O-])Cl.CC=[N+](C)C  +16  21
CS(=O)CS(=O)(=O)Cl.Nc1ccccc1>>CS(=O)C=S(=O)([O-])Cl.[NH2+]=C1C=CC=CC1  +25  31
O=S(=O)(Cl)CS.c1cc[nH]c1>>C1=C[NH+]=CC1.O=S([O-])(Cl)=CS  +37  48
C=CN(C)C.O=S(=O)(Cl)CC(F)(F)F>>CC=[N+](C)C.O=S([O-])(Cl)=CC(F)(F)F  +7  15